Calculated reactions (gas phase, electronic energies; products apart, ions in contact; closed-shell steps only)

CC1=N[CH2:1]C[CH:2]1[NH2:3]>>CC1=[CH:2]C[CH:1]=N1.[NH3:3]
broken C1–H4, C2–N3; formed N3–H4
barrier 2.75 ± 0.02 eV   energy change 0.54 ± 0.02 eV

NC1CC[N:2]=C1[CH3:1]>>NC1CC[NH:2]C1=[CH2:1]
broken C1–H3; formed N2–H3
barrier 3.16 ± 0.02 eV   energy change 0.33 ± 0.02 eV

CC1=[N:1][CH2:2]CC1N>>CC1=[NH+:1][CH-:2]CC1N
broken C2–H3; formed N1–H3
barrier 3.33 ± 0.02 eV   energy change 1.70 ± 0.02 eV

C[C:1]1=[N:2]CCC1[NH2:3]>>C[C@:1]12[C@H](CC[NH:2]1)[NH:3]2
broken N3–H4; formed C1–N3, N2–H4
barrier 3.35 ± 0.02 eV   energy change 0.76 ± 0.02 eV

CC1=NC[CH2:1][CH:2]1[NH2:3]>>C/C(=N/C[CH3:1])[CH:2]=[NH:3]
broken C1–C2, N3–H4; formed C1–H4
barrier 4.38 ± 0.02 eV   energy change 0.73 ± 0.02 eV

CN[CH:1](/C(C)=C(/C)N)[Cl:2]>>CN/[CH:1]=C(/C)C(C)=[NH2+].[Cl-:2]
broken C1–Cl2
barrier 0.74 ± 0.03 eV   energy change 0.24 ± 0.03 eV

C[NH:1][CH:2]([Cl:3])/[C:4](C)=[C:5](/C)N>>C/[N:1]=[CH:2]/[C@@H:4](C)[C@:5](C)(N)[Cl:3]
broken N1–H6, C2–Cl3; formed Cl3–C5, C4–H6
barrier 2.68 ± 0.03 eV   energy change -0.13 ± 0.03 eV

C/C(=[C:2](\C)C(Cl)[NH:1]C)[NH2:3]>>CC([C@@H:2](C)[C@H](Cl)[NH:1]C)=[NH:3]
broken N1–H4, N3–H5; formed N1–H5, C2–H4
barrier 2.80 ± 0.03 eV   energy change -0.01 ± 0.03 eV

CN[CH:1](/C(C)=C(/[CH3:3])[NH2:4])[Cl:2]>>CN/[CH:1]=C(/C)C(=[CH2:3])[NH2:4].[ClH:2]
broken C1–Cl2, C3–H5, N4–H6; formed Cl2–H6, N4–H5
barrier 3.38 ± 0.03 eV   energy change 0.79 ± 0.03 eV

C/[C:2](C(Cl)N[CH3:1])=[C:3](\C)N>>C[C@:2]1([C@H:3](C)N)[C@H](Cl)N[CH2:1]1
broken C1–H4; formed C1–C2, C3–H4
barrier 4.62 ± 0.03 eV   energy change 0.44 ± 0.03 eV

C/C=[C:3](/[S:2]/C(C)=[CH:1]/C)[SH:4]>>CC([CH2:1]C)=[S:2].CC=[C:3]=[S:4]
broken S2–C3, S4–H5; formed C1–H5
barrier 1.66 ± 0.03 eV   energy change 0.98 ± 0.03 eV

C/C=C(/[S:1]/C(C)=C/C)[SH:2]>>C/C=C(/[SH+:1]/C(C)=C/C)[S-:2]
broken S2–H3; formed S1–H3
barrier 1.75 ± 0.03 eV   energy change 1.47 ± 0.03 eV

C/[C:2](=C\[CH3:1])S/[C:3](S)=[CH:4]/C>>C[C@:2]1(C=[CH2:1])S[C@@:3]1(S)[CH2:4]C
broken C1–H5; formed C2–C3, C4–H5
barrier 2.56 ± 0.03 eV   energy change 0.03 ± 0.03 eV

C/[CH:1]=[C:2](\C)S/[C:3](S)=C/[CH3:4]>>C[CH2:1][C@@:2]1(C)S[C@@:3]1(S)C=[CH2:4]
broken C4–H5; formed C1–H5, C2–C3
barrier 2.64 ± 0.03 eV   energy change 0.07 ± 0.03 eV

C/C=C(\S)[S:3]/[C:1](=C/C)[CH3:2]>>CC=C(S)[SH:3].CC=[C:1]=[CH2:2]
broken C1–S3, C2–H4; formed S3–H4
barrier 3.72 ± 0.09 eV   energy change 1.67 ± 0.03 eV

OCC[C@H]1C[CH2:3][C@H:1]2[C@@H:2]1[O:4][N+:5]2=[O:6]>>OCCC1C[CH+:3][CH:1]=[CH:2]1.[O:4]=[N:5][OH:6]
broken C1–N5, C2–O4, C3–H7; formed H7–O6
barrier 3.30 ± 0.09 eV   energy change 0.05 ± 0.03 eV

O=[N+]1O[C@H]2[C@@H]1CC[C@@H]2[CH2:1][CH2:2][OH:3]>>O=[N+]1O[C@H]2[C@@H]1CC[C@@H]2[CH3:1].[CH2:2]=[O:3]
broken C1–C2, O3–H4; formed C1–H4
barrier 4.37 ± 0.03 eV   energy change 0.55 ± 0.03 eV

O=[C:1]1[C:2](=S)[N:3]2CC[N:4]12>>O=[C:1]=[N:4]CC[N:3]=[C:2]=S
broken C1–C2, N3–N4
barrier 1.03 ± 0.09 eV   energy change -2.97 ± 0.02 eV

O=[C:1]1[C:2](=S)[N:3]2[CH2:4][CH2:5][N:6]12>>O=[C:1]=[N:6][N:3]=[C:2]=S.[CH2:4]=[CH2:5]
broken C1–C2, N3–C4, C5–N6
barrier 1.94 ± 0.03 eV   energy change -0.31 ± 0.02 eV

O=C1N2C[CH2:3][N:2]2[C:1]1=S>>O=C(N1C[CH:3]=[N:2]1)[CH:1]=S
broken C1–N2, C3–H4; formed C1–H4
barrier 2.77 ± 0.03 eV   energy change -0.38 ± 0.02 eV

O=[C:1]1C(=S)N2[CH2:2]C[N:3]21>>O=[C:1]=C([S-])[N+]1=[CH:2]C[NH:3]1
broken C1–N3, C2–H4; formed N3–H4
barrier 3.88 ± 0.03 eV   energy change 1.11 ± 0.03 eV

CC1=C[C:1](=C=C=N)[NH:2]1>>CC(C=[C:1]=C=C=N)=[NH:2]
broken C1–N2
barrier 0.91 ± 0.02 eV   energy change -0.52 ± 0.02 eV

CC1=CC(=[C:1]=C=N)[NH:2]1>>CC1=CC([CH:1]=C=N)=[N:2]1
broken N2–H3; formed C1–H3
barrier 2.87 ± 0.02 eV   energy change 0.29 ± 0.03 eV

C=C1SN(C)[CH:1]([CH:2]=O)C1=[O:3]>>C=C1SN(C)[CH:1]=C1[OH:3].[O+]#[C-:2]
broken C1–C2, C2–H4; formed O3–H4
barrier 1.67 ± 0.03 eV   energy change 0.20 ± 0.03 eV

O=CC1C(=O)C(=[CH2:1])[S:2][N:3]1[CH3:4]>>O=CC(C(=O)C([CH3:1])=[S:2])[N:3]=[CH2:4]
broken S2–N3, C4–H5; formed C1–H5
barrier 2.10 ± 0.03 eV   energy change 0.12 ± 0.03 eV

C=C1C(=O)[CH:2](C=O)N(C)[S:1]1>>C=C1C([O-])=[C:2](C=O)N(C)[SH+:1]1
broken C2–H3; formed S1–H3
barrier 2.41 ± 0.03 eV   energy change 1.82 ± 0.03 eV

C=C1C(=O)C(C=O)[N:2]([CH3:3])[S:1]1>>C=C(C(=O)C(C=O)[N:2]=[CH2:3])[SH:1]
broken S1–N2, C3–H4; formed S1–H4
barrier 2.50 ± 0.09 eV   energy change 0.22 ± 0.03 eV

C=C1SN(C)[CH:1](C=[O:2])C1=O>>C=c1sn(C)/[c:1](=C/[OH:2])c1=O
broken C1–H3; formed O2–H3
barrier 2.80 ± 0.03 eV   energy change -0.15 ± 0.03 eV

C=C1SN(C)[CH:1](C=O)C1=[O:2]>>C=C1SN(C)[C:1](C=O)=C1[OH:2]
broken C1–H3; formed O2–H3
barrier 2.91 ± 0.03 eV   energy change -0.26 ± 0.03 eV

FC1=C(CP)[CH2:1][CH2:2]N1>>F[C-]([NH+]=[CH2:2])C(CP)=[CH2:1]
broken C1–C2
barrier 2.35 ± 0.02 eV   energy change 1.81 ± 0.02 eV

F[C:1]1=[C:2](C[PH2:3])CCN1>>F[C@@H:1]1NCC[C@:2]12C[PH:3]2
broken P3–H4; formed C1–H4, C2–P3
barrier 2.73 ± 0.09 eV   energy change -0.26 ± 0.03 eV

FC1=[C:1](CP)C[CH2:2]N1>>FC1=[NH+][CH-:2]C[CH:1]1CP
broken C2–H3; formed C1–H3
barrier 2.86 ± 0.02 eV   energy change 1.54 ± 0.02 eV

FC1=C(CP)[CH2:1]C[NH:2]1>>FC1=C(CP)[CH-:1]C[NH2+:2]1
broken C1–H3; formed N2–H3
barrier 3.20 ± 0.02 eV   energy change 2.18 ± 0.02 eV

PCC1=[C:2]([F:1])[NH:3]CC1>>PCC1=[C:2]=[N:3]CC1.[FH:1]
broken F1–C2, N3–H4; formed F1–H4
barrier 4.08 ± 0.03 eV   energy change 3.10 ± 0.09 eV